Computed reactions, easiest found (gas phase, electronic energies; reactants and products apart; from a machine-learned potential)

reaction, barrier, reaction energy (kcal/mol)
C#N.CS(=O)C#N -> [CH2-][S+](C#N)OC=N | 54.4 ± 0.5 | +19.0 ± 0.5
BO.N#CCl -> OB/N=C/Cl | 20.8 ± 0.4 | -43.7 ± 0.3
BO.N#CCl -> BN=C(O)Cl | 28.3 ± 0.3 | -8.5 ± 0.3
BO.N#CCl -> OBN[C]Cl | 32.7 ± 0.4 | -15.6 ± 0.3
BO.N#CCl -> BOC(=N)Cl | 52.5 ± 0.4 | -12.1 ± 0.3
C=CC(=O)OC(=C)C -> CC(=O)CCC=C=O | 45.0 ± 0.3 | -0.4 ± 0.3
C=CC(=O)OC(=C)C -> C=CC(=O)CC(C)=O | 53.3 ± 0.3 | -4.9 ± 0.3
C=CC(=O)OC(=C)C -> C=C=C.C=CC(=O)O | 60.3 ± 0.4 | +28.2 ± 0.4
C=CC(=O)OC(=C)C -> C=C=C=O.CC(C)=O | 69.8 ± 0.3 | +39.4 ± 0.3
C#CC#N.C=CC(=C)C -> CC1=CCC(C#N)=CC1 | 20.3 ± 0.6 | -64.8 ± 0.6
C#CC#N.C=CC(=C)C -> CC1=CCC=C(C#N)C1 | 20.5 ± 0.7 | -64.8 ± 0.6
C#CC#N.C=CC(=C)C -> C#CC(=N)CC(=C)C=C | 35.1 ± 0.6 | -7.6 ± 0.6